Easiest reactions found, calculated (gas phase, no zero-point energy; reactants and products apart; closed-shell steps only)

product, barrier, reaction energy (kJ/mol)

# CNC(S)CO.O=C1CC=C1Br
CN[C@H](S)CO[C@H]1CC(=O)[C@@H]1Br	174 ± 4	-71 ± 4
CN[C@H](CO)S[C@H]1CC(=O)[C@@H]1Br	197 ± 4	-103 ± 4
CNC(CO)SC(=O)C/C=C/Br	214 ± 4	-140 ± 4

# CC(C)(Cl)C([SiH3])C(=N)C=C=S
CC(C)(Cl)C([SiH3])C(N)=C=C=S	197 ± 3	7 ± 3
C=C(C)C([SiH3])C(=N)C=C=S.Cl	199 ± 3	79 ± 3
C#CS.CC(C)(Cl)C([SiH3])=C=N	250 ± 3	189 ± 3
CC(C)(Cl)C[SiH3].N#CC=C=S	425 ± 3	44 ± 3

# C=C=CNN(C)C(C)=C=S
C=C1C=[NH+]N(C)C(C)=C1[S-]	44 ± 3	-138 ± 3
C=C(C=N)C(=S)/C(C)=N\C	85 ± 4	-227 ± 3
C=C=C[N-]/[N+](C)=C(/C)C=S	127 ± 3	-17 ± 3
C=C=CNC(=S)/C(C)=N\C	133 ± 9	-201 ± 3
C=C/C=N/N(C)C(C)=C=S	211 ± 3	-107 ± 3

# O=C=CS.SCC1=CS1
[O-]/C(=C/S)C1[S+]=C1CS	33 ± 3	-26 ± 3
SC#COC1(CS)CS1	116 ± 3	-68 ± 3

# C=C(C)C(N)(F)SON=O
C[C@]1(CN=O)OS[C@@]1(N)F	180 ± 3	20 ± 3
C[C@]1(SON=O)C[C@@]1(N)F	248 ± 3	39 ± 3

# CC(S)=C=CCN
CC(=S)/C=C\CN	187 ± 2	-60 ± 2
C#CC(C)S.C=N	228 ± 2	115 ± 2
CC1=C(CCN)S1	233 ± 2	37 ± 2
CC1S/C1=C\CN	249 ± 9	-33 ± 2
CC#C/C=C/N.S	258 ± 2	51 ± 2
CC(S)=C=[C-]C[NH3+]	262 ± 2	242 ± 2

# O/C=C/P.O=NCC1CS1
O=C[C@H](P)ONC[C@H]1CS1	82 ± 3	-99 ± 3
O[C@H](CP)O/N=C/[C@H]1CS1	118 ± 3	-152 ± 3
CC1CS1.[O-][N+]#[PH]/C=C/O	206 ± 3	-30 ± 9

# C/C=N/[C@H]1[C@@H](S)[C@]1(C)S
C[C@@H]1N[C@H]2[C@@H](S1)[C@]2(C)S	123 ± 3	-42 ± 3
CC/N=C/C(C)(S)C=S	147 ± 3	-25 ± 3
CC/N=C/C(S)C(C)=S	200 ± 3	-36 ± 3
C=C(S)C(S)/C=N/CC	204 ± 3	-21 ± 3
C=CN[C@H]1[C@@H](S)[C@]1(C)S	295 ± 3	22 ± 3
C=C/N=C/C(C)(S)CS	338 ± 3	-31 ± 3
C=C/N=C/[C@@H](S)[C@H](C)S	341 ± 3	-24 ± 3